[1,3] shift of a group, calculated barrier (gas phase, electronic energies; closed-shell steps only)

(barrier; kJ/mol)
- C=CC(OC(C)=N)C(F)F → C=CC(NC(C)=O)C(F)F: 220 ± 3
- COC(=O)CC#[NH+] → COC(=N)CC#[O+]: 115 ± 2
- F/C=C(\CCl)N=S → C=C(N=S)C(F)Cl: 213 ± 9
- FC1=CC1S → FC1(S)C=C1: 188 ± 2
- ONC1=NN(Br)NCO1 → ONC1(Br)N=NNCO1: 39 ± 3
- CC(Br)C1=C(CO)C1 → C/C=C1\CC1(Br)CO: 171 ± 9
- C=C(C)/C=C1\OCP1F → C=C(C)C(F)C1=PCO1: 313 ± 3
- C=CC([SiH3])OC(C)=N → C=CC([SiH3])NC(C)=O: 201 ± 2